Isomers, calculated energies in kcal/mol (gas phase, no zero-point energy; best shapes found; from a machine-learned potential)

| isomer | energy |
|---|---|
| S=Cc1cc(Br)co1 | 0.0 |
| S=C=C1C=C(Br)CO1 | 26.7 ± 0.6 |
| O=CC(Br)C=C=C=S | 33.7 ± 0.6 |
| C=C(Br)/C=C(\[O-])C#[S+] | 47.6 ± 2.1 |

| isomer | energy |
|---|---|
| C[SiH2]C#CC(=S)C=O | 0.0 |
| C[SiH2]C#CC(S)=C=O | 0.2 ± 0.6 |
| C[SiH2]C#CC1SC1=O | 0.7 ± 0.6 |
| C[SiH]=C=C=CC(=O)S | 9.3 ± 0.6 |

| isomer | energy |
|---|---|
| CCC(C)C(N)N | 0.0 |
| CC[C@@H](N)[C@H](C)N | 1.5 ± 0.5 |
| CCC([NH3+])[C-](C)N | 71.2 ± 0.5 |

| isomer | energy |
|---|---|
| CC#C/C(C#CC=N)=N\C | 0.0 |
| CC#CC(=C=C=C=N)NC | 13.8 ± 0.7 |
| CNC1=C=C(C)C(=N)C#C1 | 36.8 ± 0.7 |

| isomer | energy |
|---|---|
| C=C(C)C(C)(O)SBCCC | 0.0 |
| C=C(C)C(C)(O)[S+]1[BH2-]C1CC | 21.3 ± 0.8 |
| C=C(C)[C@@]1(C)[OH+][C@H](CC)[BH2-]S1 | 42.9 ± 0.8 |

| isomer | energy |
|---|---|
| C=C(C)C=C=O | 0.0 |
| C/C=C/C=C=O | 1.5 ± 0.2 |
| O=C1C[C@@H]2C[C@H]12 | 10.0 ± 0.2 |
| O=C=CC1CC1 | 12.4 ± 0.2 |
| O=CC=C1CC1 | 19.3 ± 0.2 |
| O=C1[C@H]2CC[C@@H]12 | 29.0 ± 0.2 |